Calculated reactions (electronic energies, gas phase; reactants and products apart; closed-shell steps only)

reactant: CN(C)[CH:4]=[CH2:3].c1n[cH:2]cc(C2CS2)[cH:1]1
product: CN(C)[C@@H:4]1[C@H:2]2C=C([C@H]3CS3)[C@H:1](C=N2)[CH2:3]1
bonds: formed C1–C3, C2–C4
barrier: 33 ± 1 kcal/mol
reaction energy: 0 ± 1 kcal/mol

reactant: CN(C)[CH:4]=[CH2:3].c1cc([CH:1]2CS2)[cH:2]cn1
product: CN(C)[CH2:4][CH2:3][CH:2]1C=NC=C/C1=[C:1]1/CS1
bonds: broken C1–H5; formed C2–C3, H5–C4
barrier: 54 ± 1 kcal/mol
reaction energy: +15 ± 1 kcal/mol

reactant: CS[P:4]1[CH:2](C(C)=[CH2:1])C(C)=C[SiH2:3]1
product: CS/[P:4]=[SiH:3]\C=C(\C)[CH:2]=C(C)[CH3:1]
bonds: broken C2–P4, Si3–H5; formed C1–H5
barrier: 58 ± 2 kcal/mol
reaction energy: +20 ± 1 kcal/mol

reactant: CSP1[SiH2][CH:4]=C(C)[CH:3]1[C:2](C)=[CH2:1]
product: CSP1[SiH2][CH2:4]C(C)=[CH:3]1.C[C:2]#[CH:1]
bonds: broken C1–H5, C2–C3; formed C4–H5
barrier: 69 ± 1 kcal/mol
reaction energy: +37 ± 1 kcal/mol

reactant: C=[C:1]([CH3:2])[CH:3]1C(C)=[CH:4][SiH2]P1SC
product: C=[C:1]=[CH2:2].CSP1[SiH2][CH2:4]C(C)=[CH:3]1
bonds: broken C1–C3, C2–H5; formed C4–H5
barrier: 71 ± 1 kcal/mol
reaction energy: +39 ± 1 kcal/mol

reactant: CC(C)C1[CH2:1][S:2]1.[NH2:3][OH:4]
product: CC(C)C([CH2:1][NH2+:3][O-:4])[SH:2]
bonds: broken C1–S2, O4–H5; formed C1–N3, S2–H5
barrier: 44 ± 1 kcal/mol
reaction energy: +1 ± 1 kcal/mol

reactant: CC(C)[CH:2]1C[S:1]1.N[OH:3]
product: CC(C)[CH:2](C[SH:1])[O:3]N
bonds: broken S1–C2, O3–H4; formed S1–H4, C2–O3
barrier: 44 ± 1 kcal/mol
reaction energy: -13 ± 1 kcal/mol